Retro-[4+2] cycloaddition, calculated barrier and reaction energy (gas phase, no zero-point energy; products apart; closed-shell steps only)

barrier, reaction energy in kcal/mol
- NC1(SC(=S)Br)CCNC=N1 → C=C.N=C/N=C(\N)SC(=S)Br: 67.8 ± 0.8, 38.2 ± 0.8
- C1=C[C@@H]2C[C@@H]2CN=1 → C#CN=C.C1=CC1: 70.1 ± 0.5, 56.5 ± 0.5
- C1=C2CCOC12 → C=C1C=C1.C=O: 32.1 ± 0.3, 18.2 ± 0.2
- CC1=COCSC1(C)O → C/C(O)=C(\C)C=O.C=S: 37.5 ± 0.6, 16.0 ± 0.6
- CC1=C(CN)C[C@@H](O)O[C@@H]1C → C=C(CN)/C(C)=C/C.O=CO: 47.5 ± 0.8, 14.2 ± 0.8
- CC1=COCSC1(C)O → C/C(O)=C(/C)C=O.C=S: 34.3 ± 0.6, 21.6 ± 0.7
- C=C1CC(O)OC(C(=C)C)=N1 → C=C=NC(=O)C(=C)C.C=CO: 59.0 ± 0.8, 46.0 ± 0.8
- C=COC1=C=NCCN1 → C=C.C=COC(=N)C#N: 27.9 ± 0.7, -25.1 ± 0.7
- C=C[SiH2]C1=C=CC(N)SO1 → C#CC(=O)[SiH2]C=C.NC=S: 25.6 ± 0.7, -12.1 ± 0.7
- CC1=C(N)NC(C)OC1 → C=C(C)C(=N)N.CC=O: 37.5 ± 0.7, 15.7 ± 0.7
- CSC1(C)C=CCOC1=O → C=C/C=C(/C)SC.O=C=O: 47.0 ± 0.7, -2.5 ± 0.7